Loss of methane, calculated reaction energy (electronic energies, gas phase; products apart; closed-shell steps only)

reaction energy in kcal/mol
C=C(C)COC1(C)CC=C1F | C.C=C(C)COC1=CC=C1F | +57.3 ± 0.8
COC(C)(O)CCO | C.COC(=O)CCO | -6.2 ± 0.3
CC(=N)CNC(C)(C)O | C.CC(C)(O)NCC#N | +7.5 ± 0.6
CC/C(O)=C(\O)C(C)N | C.CCC(=O)/C(O)=C/N | -3.7 ± 0.6
C[C@@H]1C(=N)[C@H]1C(C)(C)N | C.CC(=N)[C@@H]1C(=N)[C@H]1C | +12.8 ± 0.6
COC(C)(O)c1ccncc1 | C.COC(=O)c1ccncc1 | -4.7 ± 0.8
COC(C)(O)C(N)=O | C.COC(=O)C(N)=O | +2.1 ± 0.6
CCC(OC(C)C)[SiH2]OC | C.CCC(OC(C)C)[SiH]=O | +16.2 ± 0.7
COC(C)(C)O | C.COC(C)=O | -4.8 ± 0.2
CC[C@@]1(C)CN[C@H](C)CO1 | C.CCC1=CNC(C)CO1 | +15.6 ± 0.7
COC(C)(O)c1ccccc1 | C.COC(=O)c1ccccc1 | -6.3 ± 0.4
COC(O)CCF | C.O=C(O)CCF | -17.5 ± 0.5
COC(O)CC(C)=O | C.COC1CC(=O)O1 | +13.3 ± 0.3
CCN(O)[C@@](C)(N)[C@H](C)O | C.CCN(O)C(=N)C(C)O | +8.3 ± 0.7
COC(O)CC(C)C | C.CC(C)CC(=O)O | -19.1 ± 0.3